Calculated reactions (gas phase, no zero-point energy; closed-shell steps only; machine-learned potential)

reactant: CC(=N)[C@H](C)[O:1][C@:2]1([OH:3])OCS1
product: C1O[C:2](=[O:3])S1.CC(=N)C(C)[OH:1]
bonds: broken O1–C2, O3–H4; formed O1–H4
barrier: 22 ± 1 kcal/mol

reactant: CC(=N)[C@H](C)O[C@:1]1(O)[O:2][CH2:3][S:4]1
product: CC(=N)C(C)O[C:1](O)=[O:2].[CH2:3]=[S:4]
bonds: broken C1–S4, O2–C3
barrier: 30 ± 1 kcal/mol

reactant: CC(=N)[C@H](C)O[C@:1]1(O)[O:2][CH2:3][S:4]1
product: CC(=N)C(C)O[C:1](O)=[S:4].[O:2]=[CH2:3]
bonds: broken C1–O2, C3–S4
barrier: 31 ± 1 kcal/mol

reactant: CC(=N)[C@H](C)O[C@@:1]1([OH:2])SC[O:3]1
product: CC(=N)C(C)O[C:1](SC[OH:3])=[O:2]
bonds: broken C1–O3, O2–H4; formed O3–H4
barrier: 46 ± 1 kcal/mol


reactant: C[C:1](=[NH:2])[C:3](Cl)(N=[O:4])C1CC1
product: C[C:1]#[N:2].Cl/[C:3](=N\[OH:4])C1CC1
bonds: broken C1–C3, N2–H5; formed O4–H5
barrier: 24 ± 1 kcal/mol

reactant: C[C:1](=[NH:2])[C:3](Cl)(N=[O:4])C1CC1
product: C[C:1]#[N:2].Cl/[C:3](=N/[OH:4])C1CC1
bonds: broken C1–C3, N2–H5; formed O4–H5
barrier: 29 ± 1 kcal/mol

reactant: C[C:1](=N)[C:2](Cl)(N=O)[CH:3]1C[CH2:4]1
product: C[C:1](=N)[CH2:4]C/[CH:3]=[C:2](/Cl)N=O
bonds: broken C1–C2, C3–C4; formed C1–C4
barrier: 71 ± 2 kcal/mol


reactant: N#C[C@:3]1([CH3:4])C[C@H:2]1C#[CH:1]
product: N#C[C:3](C[CH:2]=C=[CH2:1])=[CH2:4]
bonds: broken C2–C3, C4–H5; formed C1–H5
barrier: 40 ± 1 kcal/mol

reactant: C[C@@:3]1(C#N)C[C@H:2]1C#[CH:1]
product: C[C:3]1(C#N)C[CH:2]=C=[CH:1]1
bonds: broken C2–C3; formed C1–C3
barrier: 64 ± 2 kcal/mol

reactant: C[C@]1(C#N)[C@H]([C:2]#[CH:1])[CH2:3]1
product: CC1(C#N)[C@@H]2[C:2](=[CH2:1])[C@H:3]21
bonds: broken C3–H4; formed C1–H4, C2–C3
barrier: 92 ± 2 kcal/mol


reactant: Cl[C@]12CC[C@:3]([O:2][F:1])(N1)[CH2:4]2
product: ClC1([CH2:4][F:1])CC[C:3](=[O:2])N1
bonds: broken F1–O2, C3–C4; formed F1–C4
barrier: 32 ± 2 kcal/mol


reactant: CN(C)C[C@:1]1([Cl:2])OCC[C@@H:3]1S
product: CN(C)C[C:1]1=[C:3](S)CCO1.[ClH:2]
bonds: broken C1–Cl2, C3–H4; formed Cl2–H4
barrier: 29 ± 1 kcal/mol

reactant: CN(C)[CH2:1][C@:2]1([Cl:3])OCC[C@@H]1S
product: CN(C)/[CH:1]=[C:2]1\OCCC1S.[ClH:3]
bonds: broken C1–H4, C2–Cl3; formed Cl3–H4
barrier: 34 ± 1 kcal/mol

reactant: CN(C)C[C@]1(Cl)OC[CH2:1][C@@H:2]1[SH:3]
product: CN(C)CC1(Cl)OC[CH:1]=[CH:2]1.[SH2:3]
bonds: broken C1–H4, C2–S3; formed S3–H4
barrier: 73 ± 1 kcal/mol

reactant: CN(C)[CH2:1][C@@:2]1(Cl)[C@@H](S)CC[O:3]1
product: CN(C)/[CH:1]=[C:2](\Cl)C(S)CC[OH:3]
bonds: broken C1–H4, C2–O3; formed O3–H4
barrier: 78 ± 1 kcal/mol

reactant: CN(C)C[C@@]1(Cl)[C@@H](S)[CH2:3][CH2:2][O:1]1
product: CN(C)C[C@@](Cl)([C@@H](S)[CH:3]=[CH2:2])[OH:1]
bonds: broken O1–C2, C3–H4; formed O1–H4
barrier: 87 ± 1 kcal/mol

reactant: CN(C)C[C@]1(Cl)OC[CH2:1][C@@H:2]1[SH:3]
product: CN(C)CC(Cl)(OC[CH3:1])[CH:2]=[S:3]
bonds: broken C1–C2, S3–H4; formed C1–H4
barrier: 91 ± 2 kcal/mol


reactant: CC[C@](C)(C[C@H](C)[NH2:3])[C:2]#[CH:1]
product: CC[C@]1(C)C[C@H](C)[NH:3][C:2]1=[CH2:1]
bonds: broken N3–H4; formed C1–H4, C2–N3
barrier: 75 ± 1 kcal/mol

reactant: C#C[C@](C)(CC)[CH2:1][C@H:2](C)[NH2:3]
product: C#CC(C)(CC)[CH3:1].C[CH:2]=[NH:3]
bonds: broken C1–C2, N3–H4; formed C1–H4
barrier: 84 ± 2 kcal/mol

reactant: C#[C:1][C@:2](CC)(C[C@H](C)N)[CH3:3]
product: C#[CH:1].CC[C:2](CC(C)N)=[CH2:3]
bonds: broken C1–C2, C3–H4; formed C1–H4
barrier: 103 ± 1 kcal/mol